Computed reactions and their energies (gas phase, no zero-point energy; products apart; closed-shell steps only; from a machine-learned potential, ±0.6 kcal/mol)

reaction, reaction energy (kcal/mol)
CC(S)OC1=C(O)CC1>>CC=S.O=C1CCC1O,5.4
CC(S)OC1=C(O)CC1>>C=C(O)C(=C)OC(C)S,-8.6
CC(S)OC1=C(O)CC1>>CC=S.OC1=C(O)CC1,17.1
CC(S)OC1=C(O)CC1>>C=CS.OC1=C(O)CC1,19.8
CC(S)OC1=C(O)CC1>>CCC(=C=O)OC(C)S,-2.0
C=C(C)CO/N=C(\N)[SiH3]>>C=C(C)CC(N)([SiH3])N=O,13.5
C=C(C)CO/N=C(\N)[SiH3]>>C=C(C)C.N=C([SiH3])N=O,35.8
CC1=C[C@H](N)C[C@H]1C>>CC1=C(C)CC=C1.N,9.7
CC1=C[C@H](N)C[C@H]1C>>CC1=[C-][C@H]([NH3+])C[C@H]1C,72.3
CC1=C[C@H](N)C[C@H]1C>>C=C1C=CCC1C.N,13.3
CC1=C[C@H](N)C[C@H]1C>>C.CC1=CCC(N)=C1,12.0
CC1=C[C@H](N)C[C@H]1C>>C[C@H]1[C@@H]2N[C@@H]2C[C@H]1C,16.3
CC1=C[C@H](N)C[C@H]1C>>C/C(=C/C=N)C(C)C,10.9
CC1=C[C@H](N)C[C@H]1C>>C=C(C)C(C)CC=N,13.5
C/C(C#CO)=N\CO>>C=O.CC(=N)C#CO,14.4
CC(O)=C=S>>CC([O-])=C=[SH+],24.5
CC(O)=C=S>>CC(=O)C=S,-17.3
CC(O)=C=S>>CC([S-])=C=[OH+],31.2
CC(O)=C=S>>C=C(O)C=S,-15.7
CC(O)=C=S>>CC1OC1=S,-0.1
CC(O)=C=S>>C=C=C=S.O,20.8
CC(O)=C=S>>OC1=C(S)C1,27.6
FC1=CC(F)OCN=C1>>FC1=CN=COC(F)C1,-6.5
FC1=CC(F)OCN=C1>>FC1=CNCOC(F)=C1,-1.6
FC1=CC(F)OCN=C1>>O=C/C=C(F)\C=N/CF,9.3
FC1=CC(F)OCN=C1>>C=N/C=C(/F)[C@H]1O[C@@H]1F,28.2
FC1=CC(F)OCN=C1>>C=NC(F)/C(F)=C\C=O,8.8
FC1=CC(F)OCN=C1>>O=C/N=C\C(F)/C=C/F,6.5
FC1=CC(F)OCN=C1>>C=NC/C(F)=C\C(=O)F,-8.7
OC(=S)CCS>>O=C(S)CCS,-3.1
OC(=S)CCS>>OC1(S)CCS1,12.1
OC(=S)CCS>>C=C(O)S.C=S,42.8
OC(=S)CCS>>O.S=C1CCS1,15.2
OC(=S)CCS>>O/C(S)=C\CS,14.3
OC(=S)CCS>>C=CC(O)=S.S,19.2
OC(=S)CCS>>CCS.O=C=S,-9.4
N=CCC(=O)C(O)Br>>C#N.C=C(O)C(O)Br,21.3
N=CCC(=O)C(O)Br>>NC(Br)CC(=O)C=O,-2.9
N=CCC(=O)C(O)Br>>Br.N=CCC(=O)C=O,17.7
N=CCC(=O)C(O)Br>>N[C@H]1CC(=O)[C@H](Br)O1,-9.1
N=CCC(=O)C(O)Br>>O[C@H](Br)[C@]1(O)CC=N1,17.1
N=CCC(=O)C(O)Br>>N[C@H]1CC(=O)[C@@]1(O)Br,6.2
N=CCC(=O)C(O)Br>>N=CC/C(O)=C(\O)Br,13.7
N=CCC(=O)C(O)Br>>C#N.CC(=O)C(O)Br,7.4
N=CCC(=O)C(O)Br>>N=CCC=O.O=CBr,19.7